Computed reactions, easiest found (gas phase, no zero-point energy; reactants and products apart; closed-shell steps only; from a machine-learned potential)

reactant: C=C=C(O)C(=O)SN
product: C=C/C(O)=C(/[O-])[S+]=N
barrier: 40.8 ± 0.6 kcal/mol
reaction energy: 22.2 ± 2.1 kcal/mol

reactant: C=C=C(O)C(=O)SN
product: C=C1C(=O)C1(O)SN
barrier: 49.6 ± 0.6 kcal/mol
reaction energy: 32.8 ± 0.6 kcal/mol

reactant: C=C=C(O)C(=O)SN
product: C=C1OC(SN)=C1O
barrier: 54.1 ± 0.6 kcal/mol
reaction energy: 27.7 ± 0.6 kcal/mol

reactant: C=C=C(O)C(=O)SN
product: NSc1occc1O
barrier: 57.3 ± 0.6 kcal/mol
reaction energy: -17.4 ± 0.6 kcal/mol

reactant: C=C=C(O)C(=O)SN
product: C=CC(=O)C(=O)SN
barrier: 59.6 ± 0.6 kcal/mol
reaction energy: -18.5 ± 0.6 kcal/mol


reactant: O=CC=C=NP(O)NS
product: N#CCC=O.O=PNS
barrier: 18.6 ± 0.6 kcal/mol
reaction energy: 1.5 ± 0.6 kcal/mol

reactant: O=CC=C=NP(O)NS
product: OP(/N=C1/C=CO1)NS
barrier: 30.7 ± 0.6 kcal/mol
reaction energy: 24.8 ± 0.6 kcal/mol

reactant: O=CC=C=NP(O)NS
product: O=CC=C=NP([O-])[NH2+]S
barrier: 37.0 ± 0.6 kcal/mol
reaction energy: 10.2 ± 0.6 kcal/mol

reactant: O=CC=C=NP(O)NS
product: N=C=CC=O.O/P=N\S
barrier: 44.7 ± 0.7 kcal/mol
reaction energy: 28.7 ± 0.6 kcal/mol


reactant: C=CC(C)=S.CC#CC(C)Cl
product: C=CC(C)SC(C)=C=C(C)Cl
barrier: 22.3 ± 0.8 kcal/mol
reaction energy: -18.6 ± 0.8 kcal/mol

reactant: C=CC(C)=S.CC#CC(C)Cl
product: C=C=C([C@@H](C)Cl)[C@@](C)(S)C=C
barrier: 25.1 ± 0.8 kcal/mol
reaction energy: -14.2 ± 0.8 kcal/mol

reactant: C=CC(C)=S.CC#CC(C)Cl
product: CC(=S)C(C)C(C)=C=C(C)Cl
barrier: 28.8 ± 0.8 kcal/mol
reaction energy: -24.5 ± 0.8 kcal/mol


reactant: CCCC1=NC(C)NC1
product: C=C.C=C1CNC(C)N1
barrier: 60.8 ± 0.6 kcal/mol
reaction energy: 34.4 ± 0.6 kcal/mol

reactant: CCCC1=NC(C)NC1
product: C=C/N=C(\CN)CCC
barrier: 71.0 ± 0.6 kcal/mol
reaction energy: 20.9 ± 0.6 kcal/mol

reactant: CCCC1=NC(C)NC1
product: CCCC1=NC(C)[NH2+][CH-]1
barrier: 72.0 ± 0.6 kcal/mol
reaction energy: 39.3 ± 0.6 kcal/mol

reactant: CCCC1=NC(C)NC1
product: C/C=N/C(=C\CC)CN
barrier: 93.1 ± 0.6 kcal/mol
reaction energy: 17.7 ± 0.6 kcal/mol


reactant: ON1C=C(Br)CC=C1Cl
product: OC1CC(Br)=CN=C1Cl
barrier: 40.1 ± 2.1 kcal/mol
reaction energy: -38.2 ± 0.6 kcal/mol

reactant: ON1C=C(Br)CC=C1Cl
product: OC1(Br)C=NC(Cl)=CC1
barrier: 40.3 ± 2.1 kcal/mol
reaction energy: -38.2 ± 0.6 kcal/mol

reactant: ON1C=C(Br)CC=C1Cl
product: Clc1ccc(Br)cn1.O
barrier: 43.1 ± 2.1 kcal/mol
reaction energy: -55.1 ± 0.7 kcal/mol

reactant: ON1C=C(Br)CC=C1Cl
product: ClC12CCC(Br)=CN1O2
barrier: 71.7 ± 0.6 kcal/mol
reaction energy: 4.1 ± 0.6 kcal/mol

reactant: ON1C=C(Br)CC=C1Cl
product: ClC1=CC[C@@H](Br)[C@@H]2ON12
barrier: 73.6 ± 0.6 kcal/mol
reaction energy: 8.1 ± 0.7 kcal/mol

reactant: ON1C=C(Br)CC=C1Cl
product: ClC1=CCC(Br)=C=N1.O
barrier: 73.8 ± 0.8 kcal/mol
reaction energy: 21.2 ± 0.6 kcal/mol


reactant: OC1NNCCO1
product: O=CNNCCO
barrier: 37.7 ± 0.5 kcal/mol
reaction energy: -10.9 ± 0.5 kcal/mol

reactant: OC1NNCCO1
product: O/C=N\NCCO
barrier: 63.0 ± 0.5 kcal/mol
reaction energy: -0.7 ± 0.5 kcal/mol

reactant: OC1NNCCO1
product: NNCCOC=O
barrier: 68.0 ± 2.1 kcal/mol
reaction energy: -5.8 ± 0.5 kcal/mol

reactant: OC1NNCCO1
product: C=CNNC(O)O
barrier: 83.7 ± 0.5 kcal/mol
reaction energy: 3.9 ± 0.5 kcal/mol

reactant: OC1NNCCO1
product: N[C@@H]1CO[C@@H](O)N1
barrier: 97.5 ± 0.6 kcal/mol
reaction energy: -24.5 ± 0.5 kcal/mol


reactant: C=C(O)C=C=O.OCONCF
product: C=C(O)CC(=O)OCONCF
barrier: 45.7 ± 0.8 kcal/mol
reaction energy: -31.4 ± 0.8 kcal/mol

reactant: C=C(O)C=C=O.OCONCF
product: O=C/C=C(/O)CC(F)NOCO
barrier: 65.8 ± 2.2 kcal/mol
reaction energy: -26.8 ± 0.8 kcal/mol


reactant: C=C(C)C/N=C/O
product: C=C(C)CNC=O
barrier: 35.2 ± 0.5 kcal/mol
reaction energy: -12.3 ± 0.5 kcal/mol


reactant: O=C(Cl)/N=N\Br
product: N#N.O=C(Cl)Br
barrier: 12.1 ± 0.5 kcal/mol
reaction energy: -63.9 ± 0.4 kcal/mol


reactant: C=C(CC)C(N)C#N
product: C=C(C=N)CC.[C-]#[NH+]
barrier: 50.2 ± 0.6 kcal/mol
reaction energy: 34.5 ± 0.6 kcal/mol

reactant: C=C(CC)C(N)C#N
product: C=C(CC)C1(N)C=N1
barrier: 70.1 ± 0.6 kcal/mol
reaction energy: 35.0 ± 0.6 kcal/mol

reactant: C=C(CC)C(N)C#N
product: C#CCC.N=C=CN
barrier: 82.7 ± 0.6 kcal/mol
reaction energy: 65.6 ± 0.6 kcal/mol


reactant: C=C=C1CC(Cl)N(CC)C1
product: C=C=C1C=CN(CC)C1.Cl
barrier: 24.5 ± 0.7 kcal/mol
reaction energy: 19.2 ± 0.7 kcal/mol

reactant: C=C=C1CC(Cl)N(CC)C1
product: C=CC(=C)CC(Cl)/N=C/C
barrier: 58.0 ± 0.7 kcal/mol
reaction energy: -5.8 ± 0.7 kcal/mol

reactant: C=C=C1CC(Cl)N(CC)C1
product: C=C=C(CCl)C/C=N/CC
barrier: 73.0 ± 0.7 kcal/mol
reaction energy: 12.2 ± 0.7 kcal/mol

reactant: C=C=C1CC(Cl)N(CC)C1
product: C=C.C=C=C1CNC(Cl)C1
barrier: 80.1 ± 0.7 kcal/mol
reaction energy: 29.0 ± 0.7 kcal/mol


reactant: C=C=C=C(C)C(=S)ON1C=C1
product: C=C=C=C(C)C(=S)OC1C=N1
barrier: 10.7 ± 0.8 kcal/mol
reaction energy: -55.7 ± 0.8 kcal/mol